Calculated reaction energies (gas phase, electronic energies; reactants and products apart; closed-shell steps only)

CC(OCO)N(C)O

| product | reaction energy (kJ/mol) | kind |
|---|---|---|
| C=O.CC(O)N(C)O | +70 ± 2 | loss of formaldehyde |
| C/N=C(\C)OCO.O | -138 ± 2 | loss of water |

CC(C)(N)OC(=O)C(=S)CBr

| product | reaction energy (kJ/mol) | kind |
|---|---|---|
| CC(C)=N.O=C(O)C(=S)CBr | +71 ± 3 |  |
| C=C(C)N.O=C(O)C(=S)CBr | +87 ± 3 |  |
| CC(C)(N)OC(=O)/C(S)=C\Br | +18 ± 3 | [1,3] hydrogen shift |

O=C(Br)C#CF.S/C=N/CCCl

| product | reaction energy (kJ/mol) | kind |
|---|---|---|
| [O-]C(Br)=C=C(F)/[N+](=C\S)CCCl | -63 ± 4 | addition |
| O=C(Br)/C(=C\F)C(S)/N=C\CCl | -208 ± 4 | addition |

C[C@@]12OC[C@@H](N=C1F)N2F

| product | reaction energy (kJ/mol) | kind |
|---|---|---|
| C=O.Cc1c(F)ncn1F | +71 ± 3 | retro-[4+2] cycloaddition |
| CC12OCN1C=NC2(F)F | -154 ± 3 |  |
| C=C1OCC(/N=C/F)N1F | +54 ± 3 |  |
| CC1=C(F)NC(C=O)N1F | +14 ± 3 |  |
| C=C1C(F)=NC(CO)N1F | +14 ± 3 |  |

CS/C=C1\CC(=S)N1

| product | reaction energy (kJ/mol) | kind |
|---|---|---|
| CS/C=C1\CC(S)=N1 | +53 ± 2 | [1,3] hydrogen shift |
| CS/C=C1\C=C([S-])[NH2+]1 | +113 ± 2 | hydrogen shift |

CC(=S)C(F)N(C)C

| product | reaction energy (kJ/mol) | kind |
|---|---|---|
| C/C(S)=C\F.C=NC | +103 ± 2 |  |
| C=C(S)C(F)N(C)C | +1 ± 2 | [1,3] hydrogen shift |
| C/C(S)=C(\F)N(C)C | +8 ± 2 | [1,3] hydrogen shift |
| C[C@@H]1SCN(C)[C@H]1F | -61 ± 2 |  |
| CF.CN(C)C=C=S | +156 ± 2 | loss of fluoromethane |

BrC1CSC1

| product | reaction energy (kJ/mol) | kind |
|---|---|---|
| Br.C1=CSC1 | +99 ± 2 | loss of hydrogen bromide |
| C=CCSBr | +15 ± 1 |  |

C/C=C(/C)NOCN

| product | reaction energy (kJ/mol) | kind |
|---|---|---|
| CCC(C)=N.NC=O | -194 ± 2 |  |